Isomers, calculated energies in kcal/mol (electronic energies, gas phase; best shapes found; ±0.6 kcal/mol)

| isomer | energy |
|---|---|
| CC1=NC[C@H](C)[C@H]1C | 0.0 |
| C=C1NC[C@H](C)[C@H]1C | 7.4 |
| CC1=[NH+][CH-][C@H](C)[C@H]1C | 39.8 |
| C=C1[NH2+]CC(C)[C-]1C | 63.9 |
| [CH-]=C1[NH2+]C[C@H](C)[C@H]1C | 75.4 |
| C=C1[NH2+]C[C-](C)C1C | 86.1 |

| isomer | energy |
|---|---|
| CN/C=C(/C)C(=O)Br | 0.0 |
| C/N=C/C(C)C(=O)Br | 8.1 |
| C/N=C(\Br)C(C)C=O | 12.3 |
| CN(C)/C=C\C(=O)Br | 12.4 |
| C/N=C/C(=O)C(C)Br | 13.3 |
| C=N[C@H]1[C@H](C)[C@@]1(O)Br | 38.0 |

| isomer | energy |
|---|---|
| N=C1CCSC1CN | 0.0 |
| NCC1=C(N)CCS1 | 0.4 |
| C/C=C(/N)C(=S)CN | 16.9 |
| NCC(=S)C1(N)CC1 | 24.4 |
| CCSC(=C=N)CN | 26.5 |
| NCC1=C(N)[CH-]C[SH+]1 | 54.0 |

| isomer | energy |
|---|---|
| OC1CC=COCO1 | 0.0 |
| C=C1COCOCO1 | 11.7 |
| C=C=COCOCO | 36.5 |
| C=C1[CH-][OH+]COCO1 | 83.6 |